Calculated relative energies of isomers, kJ/mol (electronic energies, gas phase; best shapes found; ±2 kJ/mol)

| isomer | energy |
|---|---|
| CC/C=C(/Br)C#N | 0 |
| C=C/C(Br)=C\N=C | 84 |
| C/N=C1\CC=C1Br | 112 |
| C=CC(Br)=C=NC | 125 |
| C/C=C(/Br)C1=NC1 | 151 |
| C=N[C]/C(Br)=C\C | 211 |

| isomer | energy |
|---|---|
| C=C(C)/C(Cl)=C(/C)Cl | 0 |
| CC(Cl)=C=C(C)CCl | 47 |
| CC#CC(C)(Cl)CCl | 48 |

| isomer | energy |
|---|---|
| N=C(F)C(=O)O | 0 |
| O=C/C(F)=N/O | 218 |
| O=C1ONC1F | 223 |
| O=C=C(F)NO | 336 |

| isomer | energy |
|---|---|
| CC[Si](C)(Br)CO | 0 |
| C[C@H](CO)[Si@H](C)Br | 22 |
| CC(C)[SiH](Br)CO | 54 |
| C[C@@H](Br)[Si@@H](C)CO | 159 |

| isomer | energy |
|---|---|
| CC1=N[C@@H](C=N)C[C@@H]1Br | 0 |
| CC1=C(Br)CC(N)C=N1 | 26 |
| C=C(Br)/C(C)=N\C=C/N | 84 |
| C=C(Br)C(C)/N=C\C=N | 120 |
| C[C@@H]1N2[C@@H](C=N)C[C@@]12Br | 178 |

| isomer | energy |
|---|---|
| N/C=C(/CS)C(=S)S | 0 |
| NC(C=S)C=C(S)S | 93 |
| N[C@@H]1C(=C(S)S)[C@H]1S | 160 |